Calculated reactions (electronic energies, gas phase; machine-learned potential, ±0.6 kcal/mol)

Reactions of CN1[C@H]2C[C@]1(OC=S)NO2

| product | barrier (kcal/mol) | kind |
|---|---|---|
| C/N=C/C/C(=[NH+]\[O-])OC=S | 35.0 |  |
| CN1C=CC1(NO)OC=S | 47.0 |  |
| CN(C=S)C1CC(=O)NO1 | 48.1 |  |
| CN1C(OC=S)=CC1ON | 55.1 |  |
| CN1C(=O)NOC1CC=S | 66.0 |  |

* * *

Reactions of CSC(=C=O)CN

| product | barrier (kcal/mol) | kind |
|---|---|---|
| C=C(SC)C(N)=O | 39.6 | [1,3] shift of a group |
| C=N.CSC#CO | 53.5 |  |
| C=N.C[SH+]C#C[O-] | 61.0 |  |
| C=S.NCC#CO | 65.5 |  |
| CSC1CNC1=O | 65.8 |  |